Lowest calculated barriers found (gas phase, no zero-point energy; products apart; closed-shell steps only)

**CCOCC(N)N**
* CCOCC=N.N, energy change 15.5 ± 0.5 kcal/mol; activation energy 58.1 ± 0.5 kcal/mol  (loss of ammonia)
* CCO[CH-]C(N)[NH3+], energy change 66.5 ± 0.5 kcal/mol; activation energy 71.8 ± 0.5 kcal/mol  ([1,3] hydrogen shift)
* C=C(N)N.CCO, energy change 8.7 ± 0.5 kcal/mol; activation energy 81.3 ± 0.5 kcal/mol  (loss of ethanol)
* CCOC.N=CN, energy change 13.1 ± 0.5 kcal/mol; activation energy 84.0 ± 0.5 kcal/mol
* CC(N)N.CC=O, energy change 4.3 ± 0.5 kcal/mol; activation energy 90.6 ± 2.1 kcal/mol  (loss of acetaldehyde)

* * *

**C[C@@H](F)C[C@H]1C[C@@H]1C**
* C=CC[C@H]1C[C@@H]1C.F, energy change 17.4 ± 0.6 kcal/mol; activation energy 61.0 ± 0.6 kcal/mol  (loss of hydrogen fluoride)
* CC(C)/C=C/C(C)F, energy change -5.9 ± 0.6 kcal/mol; activation energy 80.2 ± 0.6 kcal/mol

* * *

**S=C1CNC1=S**
* C=C1SSC1=N, energy change -7.4 ± 0.4 kcal/mol; activation energy 46.9 ± 2.0 kcal/mol  ([3,3] sigmatropic shift)
* S=C1CN=C1S, energy change 8.5 ± 0.4 kcal/mol; activation energy 48.4 ± 0.4 kcal/mol  ([1,3] hydrogen shift)
* S=C1N[C@@H]2S[C@H]12, energy change 7.0 ± 0.4 kcal/mol; activation energy 58.2 ± 0.4 kcal/mol
* S=C1N2CC12S, energy change 30.8 ± 0.4 kcal/mol; activation energy 73.6 ± 0.4 kcal/mol